Computed reactions and their energies (electronic energies, gas phase; products apart; closed-shell steps only; ±0.04 eV)

**[N-]=[N+]=NC(=O)c1ncccc1C1CC1**
* c1cnc(-c2nnno2)c(C2CC2)c1, reaction energy 0.52 eV
* N#N.O=C=Nc1ncccc1C1CC1, reaction energy -2.68 eV
* [N-]=[N+]=NC1(C2CC2)C=CC=NC1=C=O, reaction energy 1.87 eV
* N#N.OC1=NC2(CC2)c2cccnc21, reaction energy -2.62 eV

---

**O=P(O)(O)Oc1ccccn1**
* O=P([O-])(O)OC1=[N+]=CC=CC1, reaction energy 1.99 eV

---

**[N-]=[N+]=Nc1ccccn1**
* C1=CC2N=C2N=C1.N#N, reaction energy 0.62 eV
* C1=CC2N=NN=C2N=C1, reaction energy 1.34 eV

---

**CSc1cccnc1C#N**
* CN=C=C1N=CC=CC1=S, reaction energy 1.43 eV
* C=[S+][C-]1CC=CN=C1C#N, reaction energy 2.28 eV

---

**ClCc1cccnc1-c1cccs1**
* C=c1cccn/c1=C1\SC=CC1Cl, reaction energy 1.72 eV
* Cl/C=c1/cccn/c1=C1/CC=CS1, reaction energy 1.81 eV
* ClCc1cccnc1C1=[SH]#CC=C1, reaction energy 3.47 eV

---

**FC(F)(F)c1ncccc1C1CC1**
* C=C/C=C1/C=CC=NC1C(F)(F)F, reaction energy 0.69 eV
* FC(F)(F)C1=NC2C=CC1=CCC2, reaction energy 1.94 eV